[1,3] hydrogen shift, calculated (gas phase, electronic energies; closed-shell steps only; machine-learned potential)

reaction energy, barrier in kcal/mol
- C/C=C\OC(=O)C(C)(N)S → C/C=C\OC(=O)C(C)([NH3+])[S-]: 17.8 ± 0.7, 28.5 ± 0.7
- CCC(N)(F)NS → CCC([NH3+])(F)[N-]S: 43.1 ± 0.5, 49.9 ± 0.5
- C=C(S)C(C)(P)CCC → CCCC(C)(P)C(C)=S: -6.9 ± 0.6, 50.8 ± 0.6
- COC(=O)CC(O)=[OH+] → COC(=O)CC(=O)[OH2+]: 21.1 ± 0.3, 52.3 ± 0.3
- COC(=O)CC(O)=[OH+] → C/[O+]=C(\O)C=C(O)O: 2.3 ± 0.3, 52.7 ± 0.3
- CC#CCC(O)=[OH+] → CC#CCC(=O)[OH2+]: 22.4 ± 0.3, 54.5 ± 0.3
- NC(=O)CC(O)=[OH+] → N=C(O)CC(O)=[OH+]: 8.3 ± 0.5, 54.7 ± 0.5
- C=C(N)/C(F)=C/CNN → CC(=N)/C(F)=C/CNN: -3.3 ± 0.6, 66.3 ± 0.6
- CCC1=COCCC1=O → CCC1=COCC=C1O: 15.3 ± 0.4, 67.9 ± 0.4
- CCC(=O)C(C)(C[SiH3])C[SiH3] → C/C=C(\O)C(C)(C[SiH3])C[SiH3]: 10.3 ± 0.7, 72.9 ± 0.7
- CC/C=C(\N)C(=O)C(C)Cl → CCCC(=N)C(=O)C(C)Cl: 3.5 ± 0.7, 75.8 ± 0.7
- CCCC1=NCN1 → CCC=C1NCN1: 9.8 ± 0.5, 78.6 ± 0.5
- O=C1O[C@H]2C[C@@H]1C=N2 → OC1=C2C=NC(C2)O1: 66.9 ± 0.6, 83.5 ± 0.6
- CCOC/N=C(/C)CN → CCOCN/C(C)=C/N: 0.4 ± 0.6, 84.5 ± 0.6
- OC(=[OH+])CCl → O/C([OH2+])=C\Cl: 44.2 ± 0.3, 85.0 ± 0.4